Calculated start, saddle point and product (gas phase, no zero-point energy; from a machine-learned potential, ±0.7 kcal/mol)

CC(O)=C=CC#CC(F)Cl → C=C(O)/C=C\C#CC(F)Cl ([1,3] hydrogen shift)

Start (Å)
C 0.76 1.17 -2.73
C 1.05 1.35 -1.28
O 2.36 1.66 -1.05
C 0.15 1.22 -0.33
C -0.75 1.08 0.62
C -1.00 -0.18 1.25
C -1.22 -1.23 1.81
C -1.49 -2.50 2.43
F -1.76 -2.35 3.76
Cl -0.10 -3.59 2.27
H -0.28 0.92 -2.89
H 1.00 2.09 -3.27
H 1.39 0.37 -3.13
H 2.50 1.75 -0.10
H -1.34 1.92 0.95
H -2.34 -3.02 1.98

Saddle point (Å), 59.2 kcal/mol above the start
C 0.63 0.96 -2.63
C 0.79 0.85 -1.21
O 1.71 0.11 -0.60
C -0.25 1.61 -0.71
C -1.13 1.43 0.30
C -1.05 0.23 1.06
C -0.87 -0.80 1.67
C -0.63 -2.06 2.35
F -0.68 -1.90 3.70
Cl 0.99 -2.67 1.91
H -0.51 1.66 -2.13
H 0.92 1.90 -3.08
H 0.79 0.08 -3.26
H 1.41 -0.09 0.30
H -1.89 2.16 0.54
H -1.33 -2.83 2.06

Product (Å), -17.3 kcal/mol from the start
C 0.95 0.99 -2.89
C 0.51 0.64 -1.66
O 1.00 -0.48 -1.08
C -0.47 1.47 -0.98
C -1.06 1.28 0.21
C -0.83 0.17 1.08
C -0.65 -0.76 1.84
C -0.43 -1.89 2.72
F -0.46 -1.49 4.02
Cl 1.15 -2.63 2.37
H -0.76 2.36 -1.53
H 0.58 1.88 -3.36
H 1.68 0.38 -3.40
H 0.63 -0.60 -0.20
H -1.78 2.00 0.56
H -1.17 -2.67 2.58

Bond lengths, start to saddle to product (Å; atoms in order): C1–H11 1.09, 1.43, 2.57; C4–H11 2.62, 1.44, 1.08